Calculated reactions, lowest barriers found (electronic energies, gas phase; products apart; ±0.5 kcal/mol)

{"reactant": "FCNC1=CNC1", "reactions_kcal_mol": [{"product": "C=C(C=N)NCF", "reaction_energy": -26, "barrier": 29, "type": "ring opening"}, {"product": "C=NC1=CNC1.F", "reaction_energy": 13, "barrier": 49, "type": "loss of hydrogen fluoride"}, {"product": "FCN=C1CNC1", "reaction_energy": -6, "barrier": 82, "type": "[1,3] hydrogen shift"}, {"product": "CNC=C=NCF", "reaction_energy": 2, "barrier": 95}]}